Calculated reactions (gas phase, electronic energies; reactants and products apart)

C/C(S)=C(/C)[C:1](C)([NH2:2])[OH:3] → C/C(S)=C(/C)[C:1](C)=[O:3].[NH3:2] (loss of ammonia): broken C1-N2, O3-H4; formed N2-H4; reaction energy 1.9 ± 0.6 kcal/mol, activation energy 37.4 ± 0.6 kcal/mol

C/C(=C(\S)[CH3:1])[C:2](C)(O)[NH2:3] → C/C(C(S)=[CH2:1])=[C:2](/C)O.[NH3:3] (loss of ammonia): broken C1-H4, C2-N3; formed N3-H4; reaction energy 13.8 ± 0.6 kcal/mol, activation energy 53.8 ± 0.7 kcal/mol

C/C([SH:1])=[C:2](/C)C(C)(N)O → CC(=[S:1])[C@@H:2](C)[C@](C)(N)O ([1,3] hydrogen shift): broken S1-H3; formed C2-H3; reaction energy -6.2 ± 0.6 kcal/mol, activation energy 56.4 ± 0.6 kcal/mol

C/C(S)=[C:1](/C)[C:2](C)(N)[OH:3] → C/C(S)=[CH:1]/C.C[C:2](N)=[O:3] (fragmentation): broken C1-C2, O3-H4; formed C1-H4; reaction energy -6.8 ± 0.6 kcal/mol, activation energy 66.0 ± 0.6 kcal/mol

CN[CH2:1][N:2]=O → CN/[CH:1]=[NH+:2]/[O-] ([1,2] hydrogen shift): broken C1-H3; formed N2-H3; reaction energy -2.5 ± 0.3 kcal/mol, activation energy 46.2 ± 0.3 kcal/mol

CN[CH2:1]N=[O:2] → CN/[CH:1]=N/[OH:2] ([1,3] hydrogen shift): broken C1-H3; formed O2-H3; reaction energy -20.5 ± 0.3 kcal/mol, activation energy 60.0 ± 0.3 kcal/mol

C[NH:1][CH2:2]N=[O:3] → C[NH:1][O:3]N=[CH2:2] ([1,3] shift of a group): broken N1-C2; formed N1-O3; reaction energy 21.1 ± 0.3 kcal/mol, activation energy 63.5 ± 2.0 kcal/mol

O=[N:4][CH2:3][NH:2][CH3:1] → O=[N:4][CH3:1].[NH:2]=[CH2:3] (fragmentation): broken C1-N2, C3-N4; formed C1-N4; reaction energy 17.9 ± 0.4 kcal/mol, activation energy 68.5 ± 0.3 kcal/mol

C[SH:3].O=[S:1]=[O:2] → C[S:3][S:1](=O)[OH:2] (addition): broken S3-H4; formed S1-S3, O2-H4; reaction energy -0.1 ± 0.4 kcal/mol, activation energy 24.6 ± 0.3 kcal/mol

O=[S:1]=[O:2].[CH3:3][SH:4] → O=[S:1]([O:2][CH3:3])[SH:4] (two become one): broken C3-S4; formed S1-S4, O2-C3; reaction energy 9.5 ± 0.4 kcal/mol, activation energy 67.0 ± 0.4 kcal/mol

O=[S:1]=[O:2].S[CH3:3] → O=[S:1]([OH:2])[CH2:3]S (addition): broken C3-H4; formed S1-C3, O2-H4; reaction energy 2.7 ± 0.4 kcal/mol, activation energy 69.7 ± 0.4 kcal/mol

C/[CH:1]=C/[S:2][CH:3](OCF)[OH:4] → C[CH2:1]C=[S:2].FCO[CH:3]=[O:4] (fragmentation): broken S2-C3, O4-H5; formed C1-H5; reaction energy 1.3 ± 0.6 kcal/mol, activation energy 33.7 ± 0.6 kcal/mol

C/C=C/[S:1][CH:2](OCF)[OH:3] → C/C=C/[SH:1].FCO[CH:2]=[O:3] (fragmentation): broken S1-C2, O3-H4; formed S1-H4; reaction energy 2.2 ± 0.6 kcal/mol, activation energy 43.7 ± 0.6 kcal/mol

C/C=C/S[CH:1]([OH:2])[O:3]CF → C/C=C/S[CH:1]=[O:2].FC[OH:3] (fragmentation): broken C1-O3, O2-H4; formed O3-H4; reaction energy 6.6 ± 0.6 kcal/mol, activation energy 45.3 ± 0.6 kcal/mol

ClC1=C2CO[CH:1]([CH2:2][O:3]1)[CH2:4]2 → ClC(C(CO[CH:1]=[CH2:2])=[CH2:4])=[O:3] (rearrangement): broken C1-C4, C2-O3; reaction energy -23.5 ± 0.6 kcal/mol, activation energy 27.2 ± 0.6 kcal/mol

ClC1=C2C[O:1][CH:2](C2)[CH2:3]O1 → ClC1=C(C[OH:1])C[CH:2]=[CH:3]O1 (rearrangement): broken O1-C2, C3-H4; formed O1-H4; reaction energy -26.2 ± 0.6 kcal/mol, activation energy 67.2 ± 0.7 kcal/mol

Cl[C:1]1=C2COC(C2)[CH2:2][O:3]1 → Cl/[CH:1]=C1/COC([CH:2]=[O:3])C1 (rearrangement): broken C1-O3, C2-H4; formed C1-H4; reaction energy -26.9 ± 0.6 kcal/mol, activation energy 86.3 ± 2.1 kcal/mol

CO[C:1]#C[CH2:2][N:3]1C=[CH:4]1 → CO[C:1](=C=[CH2:2])[CH:4]1C=[N:3]1 ([3,3] sigmatropic shift): broken C2-N3; formed C1-C4; reaction energy -50.6 ± 0.6 kcal/mol, activation energy 8.8 ± 0.6 kcal/mol

CO[C:1]#C[CH2:2][N:3]1C=[CH:4]1 → C1=[C:4]=[N:3]1.CO[CH:1]=C=[CH2:2] (fragmentation): broken C2-N3, C4-H5; formed C1-H5; reaction energy 8.6 ± 0.6 kcal/mol, activation energy 39.2 ± 0.7 kcal/mol